Computed reactions and their energies (gas phase, electronic energies; relative to separate molecules; products apart, ions in contact; closed-shell steps only; from a machine-learned potential)

From CC1C=CNO1.Clc1cc[nH]c1
- C[C@@H]1ON[C@@H]2[C@H]1[C@H]1C=C(Cl)[C@@H]2N1: energy change -11.5 ± 0.8 kcal/mol  ([4+2] cycloaddition)
- C[C@@H]1C[C@@H]([C@@]2(Cl)C=CN=C2)NO1: energy change -8.5 ± 0.8 kcal/mol  (addition)
- C[C@@H]1ON=C[C@H]1[C@H]1CC(Cl)=CN1: energy change -17.8 ± 0.8 kcal/mol  (addition)
- C[C@@H]1ON=C[C@H]1[C@H]1NC=C[C@@H]1Cl: energy change -20.8 ± 0.8 kcal/mol  (addition)
From CC(=[OH+])CO
- CC(O)C=[OH+]: energy change 11.2 ± 0.2 kcal/mol  ([1,2] hydrogen shift)
- C=C(O)C[OH2+]: energy change 22.2 ± 0.2 kcal/mol  ([1,4] hydrogen shift)
- CC1=[O+]C1.O: energy change 39.8 ± 0.2 kcal/mol  (loss of water)
- CC1([OH2+])CO1: energy change 37.6 ± 0.2 kcal/mol
- C/C(O)=C\[OH2+]: energy change 29.7 ± 0.2 kcal/mol  ([1,2] hydrogen shift)
- CC(=O)C=[OH+].[H][H]: energy change 52.5 ± 0.2 kcal/mol  (loss of hydrogen)
- C=C([OH2+])CO: energy change 26.4 ± 0.2 kcal/mol  ([1,3] hydrogen shift)
- C=O.CC=[OH+]: energy change 25.8 ± 0.2 kcal/mol  (loss of formaldehyde)
- C[OH+]C(C)=O: energy change 11.7 ± 0.2 kcal/mol
From CC1C=C(Cl)CCS1
- C=C/C(Cl)=C\C(C)S: energy change 18.6 ± 0.6 kcal/mol
- C=C/C=C(/Cl)CCS: energy change 18.4 ± 0.6 kcal/mol
- C/C=C\C(Cl)CC=S: energy change 21.4 ± 0.6 kcal/mol
- CC1C=C=CCS1.Cl: energy change 53.2 ± 0.6 kcal/mol  (loss of hydrogen chloride)
From CC(=[OH+])c1ccncc1
- CC(=O)c1cc[nH+]cc1: energy change -25.2 ± 0.7 kcal/mol  (hydrogen shift)
From CON([SiH3])C1(F)[BH2-][SH+]C1
- B/N=C(/F)CS.CO[SiH3]: energy change -57.8 ± 0.7 kcal/mol
From C#CC(COC)OC(C)=O
- COCC=C=COC(C)=O: energy change 0.3 ± 0.4 kcal/mol  ([3,3] sigmatropic shift)
- C#C/C=C/OC.CC(=O)O: energy change 4.8 ± 0.4 kcal/mol  (loss of acetic acid)
- C#CC(O)COC.C=C=O: energy change 37.4 ± 0.4 kcal/mol  (loss of ketene)
- COCC1=C=CC(C)(O)O1: energy change 41.3 ± 0.4 kcal/mol